Computed reactions and their energies (gas phase, electronic energies; products apart; ±0.6 kcal/mol)

**BC(C)(CC)C(C)(C)Br**

| product | reaction energy (kcal/mol) | kind |
|---|---|---|
| BBr.CCC(C)=C(C)C | -2 |  |
| CCBC(C)C(C)(C)Br | -13 |  |
| BC.CC/C(C)=C(/C)Br | 18 |  |
| BC(C)(CC)C(=C)C.Br | 24 | loss of hydrogen bromide |

* * *

**O=C=C1N=C(F)[SiH2]O1**

| product | reaction energy (kcal/mol) | kind |
|---|---|---|
| O=Cc1nc(F)[siH]o1 | 4 | [1,5] hydrogen shift |
| Fc1nco[siH]1.[C-]#[O+] | 4 | loss of carbon monoxide |
| [C-]#[N+]C(=C=O)O[SiH2]F | -22 |  |
| O=C=C1[N-]C(F)=[SiH][OH+]1 | 52 | [1,2] hydrogen shift |
| O=C=C=NC(F)[SiH]=O | 44 |  |